Calculated reactions and barriers (gas phase, electronic energies; relative to separate molecules; closed-shell steps only)

C1OC12C[NH:1][O:2]2.CCC(N=O)[PH2:3] → CC[C@H](N=O)[PH:3][O:2][C@@]1(C[NH2:1])CO1 (two become one): broken N1–O2, P3–H4; formed N1–H4, O2–P3; Ea = 206 ± 9 kJ/mol; reaction energy -315 ± 4 kJ/mol